Lowest calculated barriers found (gas phase, electronic energies; reactants and products apart; closed-shell steps only)

**C=C(C)[C@@H]1CC[C@H](S)CS1**

| product | barrier (kJ/mol) | reaction energy (kJ/mol) | kind |
|---|---|---|---|
| C=CC(S)CSC=C(C)C | 270 ± 3 | 87 ± 3 |  |
| C/C1=C/CCC(S)CSC1 | 275 ± 9 | 28 ± 3 | [1,3] shift of a group |
| C[C@H]1CS[C@H]2CC[C@@H]1SC2 | 289 ± 9 | -45 ± 3 |  |
| C=C(C)C1CCC=CS1.S | 315 ± 3 | 83 ± 3 | loss of hydrogen sulfide |
| C=C(C)C(CCC=S)SC | 351 ± 3 | 84 ± 3 |  |
| C=CC(S)CSCC(=C)C | 465 ± 3 | 97 ± 3 |  |

**C[C@@H](N)[C@@H](O)CBr**

| product | barrier (kJ/mol) | reaction energy (kJ/mol) | kind |
|---|---|---|---|
| Br.CC(N)CC=O | 240 ± 2 | 55 ± 2 | loss of hydrogen bromide |
| Br.C=C(O)C(C)N | 282 ± 2 | 66 ± 2 | loss of hydrogen bromide |
| CC(N)/C=C/Br.O | 307 ± 2 | 74 ± 2 | loss of water |
| C/C=C(\O)CBr.N | 310 ± 2 | 55 ± 2 | loss of ammonia |
| CCN.O=CCBr | 422 ± 2 | 90 ± 2 |  |

**CC(N)(F)Cl.NC1=C=NN=C1**

| product | barrier (kJ/mol) | reaction energy (kJ/mol) | kind |
|---|---|---|---|
| CC(F)(Cl)[NH2+]c1n[n-]cc1N | -6 ± 9 | -236 ± 9 | addition |

**CN1C(=S)OCC1(C)C**

| product | barrier (kJ/mol) | reaction energy (kJ/mol) | kind |
|---|---|---|---|
| C=C(C)CO/C(S)=N/C | 293 ± 3 | 122 ± 3 |  |
| C=C(C)COC(=S)NC | 344 ± 3 | 65 ± 3 |  |
| CN(C=S)C(C)(C)C=O | 367 ± 3 | 68 ± 3 |  |
| C=NC(=S)OCC(C)C | 381 ± 9 | 99 ± 3 |  |
| CC1COC(=S)N(C)C1 | 425 ± 3 | 33 ± 3 |  |